Loss of isocyanic acid, calculated reaction energy and barrier (gas phase, electronic energies; products apart; closed-shell steps only; machine-learned potential, ±0.6 kcal/mol)

reaction energy, barrier in kcal/mol
O=C=NC1CON=C1S>>N=C=O.Sc1ccon1  -5  63
CCC(C)(S)N=C=O>>CCC(C)=S.N=C=O  13  50
N=CC(N)=O>>C=N.N=C=O  21  89
N=COc1ccccc1>>N=C=O.c1ccccc1  -10  90
C=C[C@@](O)(C(N)=O)[C@H](C)O>>C=C[C@H](O)[C@H](C)O.N=C=O  20  96